Isomers, calculated energies in kcal/mol (gas phase, electronic energies; best shapes found; machine-learned potential, ±0.4 kcal/mol)

C/C=C(/O)C#N  0.0
C=CC(=O)C=N  9.2
N=C1CC=C1O  19.2
C=CC(O)=C=N  31.2
C=CC1(O)C=N1  39.8
C/C=C(\[O-])C#[NH+]  47.2